[1,3] hydrogen shift: 15 computed examples (gas phase, no zero-point energy; closed-shell steps only; ±0.6 kcal/mol)

(barrier; kcal/mol)
C/N=C(/CC(N)=O)OC>>C/N=C(/C=C(\N)O)OC  56
CO/C(C)=N/CS(C)(=O)=O>>C=S(=O)(O)C/N=C(\C)OC  66
COC(=O)C/C(=N/CC1CC1)OC>>COC(=O)/C=C(\NCC1CC1)OC  61
CCC(/C=C/O)/C=C/OC>>CCC(/C=C/OC)CC=O  63
CCC(=O)N(S)C=N>>C/C=C(/O)N(S)C=N  71
C/N=C(/C)[B-]1(C)O[OH+]1>>C=C(NC)[B-]1(C)O[OH+]1  60
C=C1C2=C(N)CC1O2>>C=C1[C@@H]2O[C@H]1CC2=N  25
CC/N=C(/COC)OC>>CCN/C(=C/OC)OC  62
CO/C(CS(C)(=O)=O)=N\COC(F)(F)F>>C=S(=O)(O)C/C(=N/COC(F)(F)F)OC  68
CO/C(C)=N\CC=O>>C=C(NCC=O)OC  65
CC(C)=C=C1C=CC1>>CC(C)=CC1=CC=C1  79
C=N[C@H]1C[C@@H](N=O)C1>>C=NC1CC(=NO)C1  63
CO/C(CC(C)C)=N\CC(F)(F)F>>CO/C(=C\C(C)C)NCC(F)(F)F  70
CSC/N=C/N>>CSCNC=N  48
COC(C)OCC=O>>COC(C)O/C=C/O  68